Addition, calculated barrier and reaction energy (gas phase, no zero-point energy; relative to separate molecules; closed-shell steps only; machine-learned potential, ±0.04 eV)

(barrier, reaction energy; eV)
Nc1nc[nH]c1O.O=C1CCC1>>NC1(C2(O)CCC2)N=CNC1=O  0.48  -0.91
C1=NNS1.NC(=C=O)NO>>N/C(=N/O)C(=O)C1NNS1  1.06  -1.62
C=C1OC=C1C.N/C(S)=C/CF>>CC1=CO[C@@H]1C[C@H](CF)C(N)=S  1.07  -1.80
C1=CC2(CO2)O1.CC1=NNCC1>>C[C@@]1([C@H]2C[C@@]3(CO3)O2)CCN=N1  1.32  -1.48
CC1=C(Br)N(C)O1.N/C(O)=C\P>>C[C@@H]1ON(C)[C@@]1(Br)[C@](N)(O)C=P  1.41  -0.86
C/C=C1/CCS1.C=C(O)N(F)Br>>C[C@@H](C1=CCS1)[C@](C)(O)N(F)Br  1.55  -1.19
CC1=CC1(C)N.CC1=NOSC1>>CC1=CSON1[C@@H]1[C@@H](C)[C@]1(C)N  1.64  -1.19
C=C(S)C(O)O.O=C(F)CSS>>C=C(SC(O)(F)CSS)C(O)O  1.91  -0.18
C#CCC=O.CC1CP1>>CC1CP1/C=C/CC=O  2.10  -1.79
C=C/C=C/S.OC1(F)CCO1>>C=C[C@@H](CS)O[C@@]1(F)CCO1  2.33  -0.41
C=Cc1nosc1=O.NC(O)C#CS>>C[C@@H](N[C@H](O)C#CS)c1nosc1=O  2.34  -0.83
C#CC(Cl)CO.C=NOSCO>>C=NOSCOC(=C)C(Cl)CO  2.36  -1.39
C=C=NP1CC1.CCSPC>>C=C(NP1CC1)C(C)SPC  3.31  -1.19
C=C(CC)N=O.OB1C=CCO1>>C=C(N=O)[C@@H](C)[C@H]1COB(O)C1  3.36  -0.74
C1=COCCC1.CN(N)C=C=S>>NN(C=C=S)CC1CCCCO1  4.10  -0.97